Calculated reactions (gas phase, electronic energies; relative to separate molecules; closed-shell steps only; from a machine-learned potential)

**CC(C)CN=C=S.OO**
- CC(C)C/N=C(/S)OO: Ea = 167 ± 3 kJ/mol

**CC(C)(C)CN=C=S**
- CC(C)(C)CSC#N: Ea = 296 ± 3 kJ/mol
- C=C(C)C.C=NC=S: Ea = 310 ± 3 kJ/mol
- CC1(C)CN=C(S)C1: Ea = 318 ± 2 kJ/mol
- CC(C)(C)/C=N/C=S: Ea = 325 ± 2 kJ/mol
- C=C(C)C.CN=C=S: Ea = 364 ± 9 kJ/mol

**C=C(N)CN.CC=C=C=CC**
- C[C@@H]1C#C[C@H](C)C[C@]1(N)CN: Ea = 135 ± 9 kJ/mol

**C=CC(=C)C.CS(=O)(=O)CN=C=S**
- CC(C)=CCC(N=C=S)S(C)(=O)=O: Ea = 183 ± 9 kJ/mol
- C=CC(C)(C)OS(C)(=O)=CN=C=S: Ea = 223 ± 4 kJ/mol
- C/C=C(/C)CCS(=O)(=O)CN=C=S: Ea = 237 ± 4 kJ/mol
- C=C(C)C(C)OS(=C)(=O)CN=C=S: Ea = 246 ± 4 kJ/mol

**C=COC.O=CCN=C=S**
- COC(C)C(=S)/N=C\C=O: Ea = 149 ± 3 kJ/mol

**C#[N+][O-].FC(F)(F)OCN=C=S**
- [O-]/N=C\N(C#[S+])COC(F)(F)F: Ea = 119 ± 4 kJ/mol
- C#N.[O-][O+](CN=C=S)C(F)(F)F: Ea = 296 ± 4 kJ/mol